Addition, calculated reaction energy and barrier (gas phase, electronic energies; relative to the pair in contact; closed-shell steps only; from a machine-learned potential, ±0.5 kcal/mol)

reaction energy, barrier in kcal/mol
- CC#[O+].O=CCOO → [O+]#CCOCCOO: 0, 89
- CC(=O)C=O.CS(=O)[O-] → C/C([O-])=C/OS(C)(=O)=O: 4, 40
- CC#[O+].COO → COOC(C)=[OH+]: -19, 35
- CC(=O)C=O.CS(=O)[O-] → C=S(=O)([O-])C(O)C(C)=O: 13, 15
- CC(=O)C=O.CS(=O)[O-] → CS(=O)OC(C)(O)[C-]=O: 42, 53
- C=N.C=[NH+]C → C=[NH+]CCN: -18, 34